Calculated relative energies of isomers, kcal/mol (gas phase, electronic energies; best shapes found; from a machine-learned potential)

isomer,energy
CCC(Br)/C(C)=C(/C#N)C=S,0.0
CC/C(Br)=C(/C)C(=C=N)C=S,21.4 ± 0.8
C=C(C(=C=N)C=S)C(Br)CC,22.3 ± 0.8

isomer,energy
C/C=C(/OC)C(C)CCl,0.0
CC/C(OC)=C(/C)CCl,2.5 ± 0.6
CO[C@@H]1[C@H](C)[C@@]1(C)CCl,10.6 ± 0.6

isomer,energy
N[C@H]1OC(O)=C[C@@H](F)[C@]1(S)Cl,0.0
N[C@@H](O)[C@@](S)(Cl)[C@H](F)C#CO,44.9 ± 0.8
O[C][C@H]1N[C@@H](O)[C@@](S)(Cl)[C@@H]1F,51.5 ± 0.8
N[C@@H](O)[C@]1(Cl)S[C@H]([C]O)[C@H]1F,59.7 ± 0.8

isomer,energy
CC1(C)N=C(C#N)C(=O)O1,0.0
CC(=O)/N=C(/C#N)C(C)=O,17.8 ± 0.7
C=C(C)/N=C(/C#N)C(=O)O,22.1 ± 0.7
CO/C(C)=N\C(=C=O)C#N,39.4 ± 0.7

isomer,energy
CC1(C)NSO[Si](C)(N)S1,0.0
CC(C)=NSO[Si](C)(N)S,10.9 ± 2.1
CC(C)(N=S)S[Si](C)(N)O,20.9 ± 2.1
CC1(C)S[Si](C)(N)ON1S,38.4 ± 2.1

isomer,energy
NCN1COCCN=C1O,0.0
CC/C(=N/O)N(C=O)CN,20.6 ± 0.7
NCN1COCC/C1=N/O,34.5 ± 0.7
NC/N=C/OCC/C=N/O,38.5 ± 0.7
NC[NH+]1COCC=C1[N-]O,80.1 ± 0.7

isomer,energy
CC(=N)/C=N/C(C)=O,0.0
CC(=O)N1C=C(C)N1,36.6 ± 0.6
CC1=NN2[C@@H]1[C@@]2(C)O,57.0 ± 0.6
CC(=O)[N+]1=CC(C)[N-]1,59.0 ± 0.6

isomer,energy
CC1=CC(C)(C)N=C1,0.0
CC1=CN=C(C)C1C,0.3 ± 0.6
CC1=C(C)C(C)C=N1,1.5 ± 0.6
CC1=CC(C)(C)C=N1,3.2 ± 0.6
C=C1N=C[C@@H](C)[C@H]1C,6.2 ± 0.6
C=C1NC=C(C)C1C,8.2 ± 0.6

isomer,energy
CC1OC(Cl)=NC(=O)S1,0.0
CC(=S)OC(Cl)N=C=O,2.3 ± 0.6
C=CO/C(Cl)=N\C(O)=S,25.6 ± 0.6

isomer,energy
CO[C@@H]1CCP(F)[C@H]1C,0.0
CCP(F)/C(C)=C/OC,12.2 ± 0.6
CCP(F)C1(C)COC1,20.4 ± 0.6